Lowest calculated barriers found (gas phase, electronic energies; products apart; machine-learned potential, ±0.6 kcal/mol)

Reactant: C=CCSCC(C)[SiH2]C
Product: C=CC.C[SiH2]C(C)C=S
Reaction energy: 17.0 kcal/mol
Barrier: 41.1 kcal/mol

Reactant: C=CCSCC(C)[SiH2]C
Product: C=CCSC(C)C[SiH2]C
Reaction energy: -1.0 kcal/mol
Barrier: 82.1 kcal/mol

Reactant: C=CCSCC(C)[SiH2]C
Product: C=CC[S+](CCC)[SiH2][CH2-]
Reaction energy: 43.8 kcal/mol
Barrier: 94.0 kcal/mol

Reactant: C=CCSCC(C)[SiH2]C
Product: C.C=CCSCC(C)=[SiH2]
Reaction energy: 47.2 kcal/mol
Barrier: 98.7 kcal/mol